Substituent effects on [R]C=CN(C)C with methanol (addition), calculated (gas phase, no zero-point energy; relative to separate molecules; lowest routes found; ±0.7 kcal/mol)

R = difluoromethyl: CN(C)/C=C/C(F)F.CO → COC(CC(F)F)N(C)C

| R | barrier (kcal/mol) | reaction energy (kcal/mol) |
|---|---|---|
| aminomethyl | 34.5 | -16.1 |
| carboxymethyl | 35.5 | -17.3 |
| trimethylsilyl | 36.8 | -13.8 |
| allyl | 36.9 | -16.1 |
| hydroxy | 37.6 | -19.1 |
| difluoromethyl | 38.4 | -15.6 |
| methylsulfonyl | 38.8 | -12.7 |
| amino | 39.2 | -16.8 |
| 2-thienyl | 41.5 | -13.5 |